Calculated reactions, lowest barriers found (electronic energies, gas phase; relative to separate molecules; products apart, ions in contact; closed-shell steps only; machine-learned potential)

reaction, barrier, reaction energy (kcal/mol)
C/N=C(/N)Cl.O=C1[C@H]2C[C@@]12F >> C/N=C(\Cl)NC(=O)C1(F)CC1  42.0 ± 0.8  -53.8 ± 0.8
C/N=C(/N)Cl.O=C1[C@H]2C[C@@]12F >> CN=C=N.O=C(Cl)C1(F)CC1  50.2 ± 0.8  -28.3 ± 0.8
CC(C)(C)[OH+]CO >> C=[O+]C(C)(C)C.O  25.9 ± 0.3  1.5 ± 0.3
CC(C)(C)[OH+]CO >> CC(C)C[OH+]CO  32.7 ± 0.3  7.5 ± 0.3
CC(C)(C)[OH+]CO >> C.CC(C)=[OH+].[CH]O  94.2 ± 0.3  66.3 ± 0.3
CC(C)(C)[OH+]CO >> C[OH+]C(C)(C)CO  96.2 ± 0.4  0.5 ± 0.3
C=CC(C)(Br)OCC >> Br.C=CC(=C)OCC  28.7 ± 0.6  16.6 ± 0.6
C=CC(C)(Br)OCC >> Br.C=C=C(C)OCC  41.8 ± 0.6  31.9 ± 0.6
C=CC(C)(Br)OCC >> C/C=C(/C)Br.CC=O  50.3 ± 0.6  5.2 ± 0.6
C=CC(C)(Br)OCC >> C/C=C(\C)Br.CC=O  52.4 ± 0.6  6.6 ± 0.6
C=CC(C)(Br)OCC >> C=C.C=CC(C)(O)Br  65.0 ± 0.6  17.3 ± 0.6
C=CC(C)(Br)OCC >> CCOC/C=C(\C)Br  70.6 ± 0.6  5.2 ± 0.6
CC(=N)CCl.O=C1NCN1O >> CC(=N)CCl.O=C=NCNO  32.2 ± 0.8  -9.0 ± 0.8
CO[Si@H](C)O[C@H]1PO[C@H]1C >> C/C=C\O[SiH](C)OC.O=P  45.4 ± 0.7  16.4 ± 0.7
CO[Si@H](C)O[C@H]1PO[C@H]1C >> CC=O.CO[SiH](C)OC=P  63.4 ± 0.7  22.6 ± 0.7
CO[Si@H](C)O[C@H]1PO[C@H]1C >> CO[Si@H](C)O[C@@H](P)C(C)=O  81.3 ± 0.7  -2.0 ± 0.7
CO[Si@H](C)O[C@H]1PO[C@H]1C >> C[C@H]1CO[Si@@H](C)OCPO1  82.4 ± 0.8  -17.3 ± 0.7
CO[Si@H](C)O[C@H]1PO[C@H]1C >> CO[Si@H](C)OC(=P)[C@H](C)O  85.7 ± 0.8  4.5 ± 0.7
CON(C)C(N)/C(F)=C(\C)O >> C/N=C(N)/C(F)=C(\C)O.CO  59.6 ± 0.8  -30.6 ± 0.8
CON(C)C(N)/C(F)=C(\C)O >> C/N=C(N)\C(F)=C(/C)O.CO  59.9 ± 0.8  -27.7 ± 0.8
C=C(C)/C=N\CCC >> CC/C=N/C=C(C)C  33.7 ± 0.6  -9.9 ± 0.6
C=C(C)/C=N\CCC >> CC/C=N\C=C(C)C  35.3 ± 0.6  -6.2 ± 0.6
C=C(C)/C=N\CCC >> C=C.C=NCC(=C)C  59.4 ± 0.6  27.8 ± 0.6
C=C(C)/C=N\CCC >> C[C@H]1CN=C[C@H](C)C1  99.5 ± 0.6  -21.6 ± 0.6
Cc1nc(F)sc1N >> CC(=C=[NH2+])/N=C(/F)[S-]  53.4 ± 0.6  51.1 ± 0.6
Cc1nc(F)sc1N >> C=C(/N=C/F)C(N)=S  76.0 ± 0.6  14.0 ± 0.6
Cc1nc(F)sc1N >> C/C(C=N)=N/C(F)=S  76.6 ± 0.6  22.7 ± 0.6
Cc1nc(F)sc1N >> CC1N=C(F)SC1=N  78.2 ± 0.6  4.2 ± 0.6
Cc1nc(F)sc1N >> CC1=NC(F)SC1=N  94.0 ± 0.6  4.0 ± 0.6